Computed activation energies (gas phase, no zero-point energy; relative to separate molecules; ±0.8 kcal/mol)

C=C(O)C(N)Cl.C=CC(=N)SC
1. CSC(=N)CCC/C(O)=C(/N)Cl; Ea = 27.5 kcal/mol  (addition)
2. CSC(=N)[C@@H](C)CC(=O)[C@H](N)Cl; Ea = 27.7 kcal/mol  (addition)
3. CSC(=N)C(C)C/C(O)=C(/N)Cl; Ea = 32.4 kcal/mol  (addition)
C=C(C)C(F)N(C)C(=C)N
1. C/N=C(\N)CC/C(C)=C/F; Ea = 44.0 kcal/mol  ([3,3] sigmatropic shift)
2. C=C(C)C(F)[NH+](C)C(=C)[NH-]; Ea = 51.7 kcal/mol  ([1,3] hydrogen shift)
3. [CH-]=C([NH3+])N(C)C(F)C(=C)C; Ea = 78.3 kcal/mol  ([1,3] hydrogen shift)